Loss of hydrogen sulfide, calculated barrier and reaction energy (electronic energies, gas phase; products apart; closed-shell steps only)

(barrier, reaction energy; kJ/mol)
CN(S)/C(CCF)=N\CF>>C/N=C(CCF)\N=C/F.S  276 ± 9  -4 ± 3
CPC(C)(C#CN)CCS>>C=CC(C)(C#CN)PC.S  315 ± 3  82 ± 3
CNC[C@@H](Cl)[C@@H](O)S>>CNC/C(Cl)=C\O.S  296 ± 2  81 ± 2
CNC[C@@H](Cl)[C@@H](O)S>>CNCC(Cl)C=O.S  227 ± 2  64 ± 2
C[C@@H]1N[C@@]1(NN(C)P)[C@@H](O)S>>C[C@@H]1N[C@]1(C=O)NN(C)P.S  192 ± 4  42 ± 3
CC1=CC[C@@](C)(N)[C@H]1S>>CC1=CC(C)(N)C=C1.S  210 ± 3  92 ± 3
C/N=C(/CC(=N)P)C(C)S>>C=N/C(=C\C)CC(=N)P.S  254 ± 3  75 ± 3
CC(C)SC(O)S>>CC(C)SC=O.S  160 ± 2  10 ± 2
C=CC(O)(S)CC>>C=C=C(O)CC.S  278 ± 9  137 ± 2
C[C@@H](O[C@@H](O)S)C(=O)O>>CC(OC=O)C(=O)O.S  155 ± 3  -15 ± 3
CCC#CPS>>CC=C=C=P.S  252 ± 2  154 ± 2
C=CC(O)(S)CC>>C=CC(=O)CC.S  175 ± 2  29 ± 2